Calculated reaction path (gas phase, no zero-point energy; ±3 kJ/mol)

CO/C=C(/C)C(S)=C=O → CO/C=C(/C)C1SC1=O

Reactant (Å):
C 0.656 -2.417 -1.214
O 0.242 -1.063 -1.145
C -0.418 -0.754 0.002
C -0.399 0.471 0.540
C -1.287 0.808 1.702
C 0.469 1.536 0.013
S 2.151 1.351 -0.495
C 0.078 2.801 0.008
O -0.257 3.913 0.013
H 1.030 -2.581 -2.220
H -0.185 -3.089 -1.026
H 1.449 -2.617 -0.491
H -1.006 -1.554 0.442
H -0.700 1.132 2.561
H -1.892 -0.048 1.993
H -1.970 1.622 1.449
H 1.929 0.867 -1.725

Transition state (Å), 180 kJ/mol above it:
C 0.653 -2.288 -1.408
O 0.100 -0.984 -1.286
C -0.516 -0.766 -0.098
C -0.439 0.415 0.521
C -1.160 0.711 1.799
C 0.475 1.437 -0.031
S 2.356 1.344 0.204
C 0.098 2.707 -0.247
O -0.198 3.797 -0.465
H 1.007 -2.382 -2.429
H -0.106 -3.048 -1.213
H 1.486 -2.412 -0.716
H -1.079 -1.599 0.315
H -0.449 0.989 2.578
H -1.724 -0.157 2.136
H -1.860 1.540 1.678
H 1.246 1.074 -0.929

Product (Å), at -20 kJ/mol:
C 0.120 -2.527 -1.591
O 0.191 -1.143 -1.287
C -0.310 -0.818 -0.069
C -0.132 0.390 0.481
C -0.729 0.737 1.810
C 0.650 1.402 -0.246
S 2.055 2.320 0.698
C 0.510 2.828 0.051
O -0.209 3.772 -0.030
H 0.444 -2.635 -2.621
H -0.903 -2.893 -1.493
H 0.779 -3.101 -0.939
H -0.892 -1.585 0.429
H 0.046 1.026 2.519
H -1.270 -0.113 2.220
H -1.421 1.575 1.723
H 0.958 1.141 -1.250

Bond lengths, start to saddle to product (Å; atoms in order): S7–H17 1.34, 1.61, 2.53; C6–H17 2.37, 1.24, 1.08; S7–C8 2.58, 2.68, 1.75